Computed activation energies (electronic energies, gas phase; closed-shell steps only; from a machine-learned potential)

{
  "reactant": "CCC1=NCC1",
  "reactions_kcal_mol": [
    {
      "product": "C=NC(=C)CC",
      "barrier": 37,
      "error": 1,
      "type": "ring opening"
    },
    {
      "product": "C=C.CCC#N",
      "barrier": 76,
      "error": 1,
      "type": "retro-[2+2] cycloaddition"
    }
  ]
}


{
  "reactant": "CC#C[C@H]1CNO[C@@H]1F",
  "reactions_kcal_mol": [
    {
      "product": "CC#CC1=CONC1.F",
      "barrier": 59,
      "error": 1,
      "type": "loss of hydrogen fluoride"
    }
  ]
}


{
  "reactant": "C=C(N)/C=C1/ONC(=C)O1",
  "reactions_kcal_mol": [
    {
      "product": "C=C1NO/C(=C/C(C)=N)O1",
      "barrier": 60,
      "error": 1,
      "type": "[1,3] hydrogen shift"
    }
  ]
}


{
  "reactant": "COC1=C(C)CNCO1",
  "reactions_kcal_mol": [
    {
      "product": "C=C(C)C(=O)OC.C=N",
      "barrier": 31,
      "error": 1,
      "type": "retro-[4+2] cycloaddition"
    },
    {
      "product": "C=NCC(C)C(=O)OC",
      "barrier": 39,
      "error": 1
    },
    {
      "product": "CC1(C)CNCOC1=O",
      "barrier": 59,
      "error": 2,
      "type": "[1,3] shift of a group"
    }
  ]
}


{
  "reactant": "BCC(CF)OCC",
  "reactions_kcal_mol": [
    {
      "product": "B[C@H](C)O[C@@H](C)CF",
      "barrier": 48,
      "error": 1
    },
    {
      "product": "BCC(=C)OCC.F",
      "barrier": 68,
      "error": 1,
      "type": "loss of hydrogen fluoride"
    },
    {
      "product": "BCC(O)CF.C=C",
      "barrier": 71,
      "error": 1,
      "type": "loss of ethylene"
    }
  ]
}


{
  "reactant": "CCN(C)P(C#CF)/N=N\\C",
  "reactions_kcal_mol": [
    {
      "product": "CCN(C)P(C)C#CF.N#N",
      "barrier": 31,
      "error": 2,
      "type": "loss of nitrogen"
    },
    {
      "product": "C/N=N\\P=C=CF.C=NCC",
      "barrier": 35,
      "error": 1
    },
    {
      "product": "C=NN1/C(=C/F)P1N(C)CC",
      "barrier": 41,
      "error": 1
    },
    {
      "product": "C#CF.C=N/N=P/N(C)CC",
      "barrier": 45,
      "error": 1
    },
    {
      "product": "C/N=N\\P1#CC(F)CCN1C",
      "barrier": 57,
      "error": 1
    }
  ]
}


{
  "reactant": "CCN(C)C#CC(C)C",
  "reactions_kcal_mol": [
    {
      "product": "C=C.CN=C=CC(C)C",
      "barrier": 50,
      "error": 1,
      "type": "loss of ethylene"
    },
    {
      "product": "C=[N+](/[C-]=C/C(C)C)CC",
      "barrier": 63,
      "error": 1,
      "type": "[1,4] hydrogen shift"
    },
    {
      "product": "CCN(C)/C=C1/CC1C",
      "barrier": 93,
      "error": 1
    }
  ]
}


{
  "reactant": "CON1CN[C@H]1[C@@H](C)F",
  "reactions_kcal_mol": [
    {
      "product": "CO.C[C@@H](F)[C@H]1N=CN1",
      "barrier": 59,
      "error": 1,
      "type": "loss of methanol"
    },
    {
      "product": "C/C=C1/NCN1OC.F",
      "barrier": 68,
      "error": 1,
      "type": "loss of hydrogen fluoride"
    }
  ]
}